Lowest calculated barriers found (electronic energies, gas phase; reactants and products apart; closed-shell steps only)

Start: CC[C@](Cl)(CF)[C@@H](C)Cl
* CC/C(=C/F)C(C)Cl.Cl, barrier 55.8 ± 0.6 kcal/mol   energy change 18.3 ± 0.6 kcal/mol
* C/C=C(\CF)C(C)Cl.Cl, barrier 58.2 ± 0.6 kcal/mol   energy change 18.2 ± 0.6 kcal/mol
* CC/C(CF)=C(\C)Cl.Cl, barrier 58.3 ± 0.6 kcal/mol   energy change 18.6 ± 0.6 kcal/mol
* C=CC(Cl)(CC)CF.Cl, barrier 61.1 ± 0.6 kcal/mol   energy change 19.7 ± 0.6 kcal/mol
* CC/C(=C\F)C(C)Cl.Cl, barrier 61.2 ± 0.6 kcal/mol   energy change 18.4 ± 0.6 kcal/mol
* CCC[C@@](F)(Cl)[C@@H](C)Cl, barrier 97.6 ± 0.6 kcal/mol   energy change -3.0 ± 0.6 kcal/mol

Start: B/C(CC(C)C)=N\C
* C[N+]#C[BH2-]CC(C)C, barrier 15.4 ± 0.6 kcal/mol   energy change -8.9 ± 0.6 kcal/mol
* C/N=C1\BCC(C)C1.[H][H], barrier 24.2 ± 0.6 kcal/mol   energy change 10.2 ± 0.6 kcal/mol
* B/C(=C\C(C)C)NC, barrier 59.9 ± 0.6 kcal/mol   energy change -3.8 ± 0.6 kcal/mol
* B/C(=C/C(C)C)NC, barrier 60.2 ± 0.6 kcal/mol   energy change -4.3 ± 0.6 kcal/mol

Start: CCN(C)[SiH2]C
* C=C.CN[SiH2]C, barrier 71.7 ± 0.4 kcal/mol   energy change 20.0 ± 0.4 kcal/mol
* C=NC.C[SiH2]C, barrier 88.4 ± 0.4 kcal/mol   energy change 28.7 ± 0.4 kcal/mol
* C[C@H]1N(C)[Si@H]1C.[H][H], barrier 88.5 ± 0.4 kcal/mol   energy change 46.4 ± 0.4 kcal/mol
* C.CC1[SiH2]N1C, barrier 94.0 ± 0.5 kcal/mol   energy change 42.3 ± 0.4 kcal/mol
* CCN[SiH](C)C, barrier 110.8 ± 2.1 kcal/mol   energy change -18.7 ± 0.4 kcal/mol
* CC[SiH](C)NC, barrier 113.1 ± 2.1 kcal/mol   energy change -14.2 ± 0.4 kcal/mol

Start: C=CN/C=C\O.C=CSC(O)O
* C=CN[C@H](C=O)[C@@H](C)SC(O)O, barrier 22.6 ± 0.8 kcal/mol   energy change -32.1 ± 0.8 kcal/mol
* C=CNC(C=O)CCSC(O)O, barrier 27.2 ± 0.8 kcal/mol   energy change -30.6 ± 0.8 kcal/mol

Start: C[C@H]1CCC[C@@H](O)N1
* CC(N)CCCC=O, barrier 43.2 ± 0.6 kcal/mol   energy change 11.5 ± 0.6 kcal/mol
* CC1CCCC=N1.O, barrier 51.3 ± 0.6 kcal/mol   energy change 12.9 ± 0.6 kcal/mol

Start: NC/N=C(/Cl)CO
* C=N/C(Cl)=C/O.N, barrier 44.8 ± 0.5 kcal/mol   energy change 9.7 ± 0.5 kcal/mol
* C=C(Cl)/N=C\N.O, barrier 73.2 ± 0.5 kcal/mol   energy change -0.3 ± 0.5 kcal/mol
* NCNC1(Cl)CO1, barrier 74.6 ± 0.5 kcal/mol   energy change 14.0 ± 0.5 kcal/mol